Calculated relative energies of isomers, eV (gas phase, no zero-point energy; best shapes found; machine-learned potential, ±0.02 eV)

C[C@@H]1NCC[C@]1(C)Br < C[C@@H]1NCC[C@@]1(C)Br < C=CC(C)(Br)CCN
0.00, 0.06, 0.70

---

CCC#CN(C)NC < CC/C=[C-]/[N+](C)=N\C < CCC1=[C-]N(C)[NH+]1C
0.00, 0.43, 1.98

---

C=N/C=C(/Cl)N(C)C < CN(C)C1(Cl)C=NC1 < CN(C)C1(CCl)C=N1
0.00, 0.10, 0.74

---

C#CCC1CSCS1 < C#C/C=C/CSCS < C#CC/C=C\SCS
0.00, 0.69, 0.90

---

CCO/C=C1N=C\1N=C=O < CCOC#CN=C=NC=O < CCOC#CO/C=N\C#N
0.00, 0.41, 0.95

---

CC1=CCC(=O)SC1 < CC1=CC(C=O)SC1 < CC1=CC=C(O)SC1 < C/C(C=S)=C/CC=O < C/C(=C/C=C=O)CS
0.00, 0.46, 0.52, 1.11, 1.12

---

CCCC(N)(S)N=N < CCCC([NH3+])([S-])N=N < CCCC(N)([S-])[NH+]=N
0.00, 0.74, 0.90

---

CC1=C(C(C)O)CNN=C1F < CC1=C(F)NNC/C1=C(/C)O < CC1=C(F)NNC=C1C(C)O < CC1=C(F)N=NC[C@@H]1[C@H](C)O < CC1=C(F)NNC[C@@]12C[C@H]2O < C=C(/C(C)=C(/F)N=N)C(C)O
0.00, 0.49, 0.50, 0.51, 0.96, 1.22

---

CNC(=S)C(C)OC < COC(C)C(=N)CS < CO/C(C)=C(\S)CN < COC(C)C(=S)CN < CO[C@@H](C)[C@]1(S)CN1
0.00, 0.52, 0.82, 0.83, 1.21

---

C=C1CC(O)N=C1OC < C=C(CC=O)C(=N)OC < C=C(/C=C/O)C(=N)OC
0.00, 0.43, 0.64